Calculated start, saddle point and product (gas phase, electronic energies; machine-learned potential, ±0.5 kcal/mol)

C[C@H]1O[C@]12NCO2 → C=N.CC1OC1=O (retro-[2+2] cycloaddition)

Reactant (Å):
C 1.72 -0.25 -1.36
C 1.22 0.24 -0.04
O 0.38 1.46 -0.08
C -0.19 0.26 0.27
N -0.91 0.06 1.51
C -2.01 -0.43 0.67
O -1.20 -0.31 -0.52
H 0.92 -0.23 -2.09
H 2.54 0.38 -1.71
H 2.09 -1.27 -1.26
H 1.91 0.25 0.79
H -1.10 0.94 1.96
H -2.90 0.21 0.63
H -2.29 -1.46 0.86

Transition state (Å), 37.5 kcal/mol above it:
C 1.82 -0.26 -1.34
C 1.15 0.20 -0.08
O 0.40 1.44 -0.17
C -0.30 0.21 0.02
N -1.02 0.24 1.30
C -2.14 -0.40 1.00
O -1.19 -0.28 -0.83
H 1.11 -0.23 -2.16
H 2.67 0.37 -1.57
H 2.18 -1.28 -1.21
H 1.74 0.13 0.83
H -1.05 1.13 1.77
H -3.08 -0.02 1.40
H -2.11 -1.41 0.65

Product (Å), at -3.3 kcal/mol:
C 2.20 -0.23 -1.42
C 1.00 0.14 -0.60
O 0.12 1.26 -1.20
C -0.35 0.03 -1.09
N -1.12 0.27 1.88
C -2.29 -0.20 1.72
O -1.35 -0.56 -1.36
H 1.94 -0.32 -2.47
H 2.98 0.52 -1.30
H 2.58 -1.19 -1.07
H 1.12 0.28 0.46
H -1.04 0.69 2.81
H -3.08 -0.16 2.47
H -2.53 -0.68 0.77

Changing bonds at start, saddle and product (Å; atoms numbered as listed): C4-N5 1.44, 1.46, 3.08; C6-O7 1.44, 2.07, 3.24